Computed reactions and their energies (electronic energies, gas phase; products apart; closed-shell steps only; from a machine-learned potential)

Reactant: CC(=O)C(C)(O)C#N
Product: CC(=O)C(C)=O.[C-]#[NH+]
Reaction energy: 130 ± 2 kJ/mol

Reactant: CC(=O)C(C)(O)C#N
Product: C=C(C#N)C(C)=O.O
Reaction energy: 52 ± 2 kJ/mol

Reactant: CC(=O)C(C)(O)C#N
Product: C=C(O)C(C)(O)C#N
Reaction energy: 57 ± 2 kJ/mol

Reactant: CC(=O)C(C)(O)C#N
Product: C=C=O.CC(O)=C=N
Reaction energy: 245 ± 2 kJ/mol

Reactant: CC(=O)C(C)(O)C#N
Product: C=C(O)C#N.CC=O
Reaction energy: 122 ± 2 kJ/mol

Reactant: CC(=O)C(C)(O)C#N
Product: CC(=O)C#N.CC=O
Reaction energy: 88 ± 2 kJ/mol


Reactant: N#CC(O)(CB(O)O)c1cccs1
Product: N#CC(=O)CB(O)O.c1ccsc1
Reaction energy: 65 ± 4 kJ/mol

Reactant: N#CC(O)(CB(O)O)c1cccs1
Product: O=C(CB(O)O)c1cccs1.[C-]#[NH+]
Reaction energy: 92 ± 4 kJ/mol

Reactant: N#CC(O)(CB(O)O)c1cccs1
Product: N#C[C@@]1(O)[C@@H](B(O)O)[C@]12C=CCS2
Reaction energy: 108 ± 4 kJ/mol

Reactant: N#CC(O)(CB(O)O)c1cccs1
Product: CB(O)O.N#CC(=O)c1cccs1
Reaction energy: 50 ± 4 kJ/mol


Reactant: CC(O)(C#N)Cc1ccccc1
Product: CC(=O)Cc1ccccc1.[C-]#[NH+]
Reaction energy: 129 ± 4 kJ/mol

Reactant: CC(O)(C#N)Cc1ccccc1
Product: C=C(O)C#N.C=C1C=CC=CC1
Reaction energy: 243 ± 4 kJ/mol

Reactant: CC(O)(C#N)Cc1ccccc1
Product: C[C@@]1(C#N)C[C@]2(C=CC=CC2)O1
Reaction energy: 173 ± 4 kJ/mol

Reactant: CC(O)(C#N)Cc1ccccc1
Product: N#C[C@@]1(O)CC2=CCC=C[C@@H]2C1
Reaction energy: 98 ± 4 kJ/mol


Reactant: N#CCCC(O)(Cl)C#N
Product: Cl.N#CCCC(=O)C#N
Reaction energy: 33 ± 3 kJ/mol

Reactant: N#CCCC(O)(Cl)C#N
Product: N#CC1(Cl)CCC(=N)O1
Reaction energy: -8 ± 3 kJ/mol

Reactant: N#CCCC(O)(Cl)C#N
Product: N#CCCC(=O)Cl.[C-]#[NH+]
Reaction energy: 82 ± 3 kJ/mol

Reactant: N#CCCC(O)(Cl)C#N
Product: C=CC#N.N=C=C(O)Cl
Reaction energy: 240 ± 3 kJ/mol

Reactant: N#CCCC(O)(Cl)C#N
Product: N#CCC(O)(C#N)CCl
Reaction energy: 1 ± 3 kJ/mol


Reactant: N#CC(O)(CF)c1ccco1
Product: N#C[C@@]1(CF)O[C@]12CC=CO2
Reaction energy: 99 ± 3 kJ/mol

Reactant: N#CC(O)(CF)c1ccco1
Product: N#C/C(=C/F)c1ccco1.O
Reaction energy: 24 ± 3 kJ/mol

Reactant: N#CC(O)(CF)c1ccco1
Product: N#C[C@@]1(CF)O[C@]12C=CCO2
Reaction energy: 100 ± 3 kJ/mol

Reactant: N#CC(O)(CF)c1ccco1
Product: N#CC(=O)CF.c1ccoc1
Reaction energy: 80 ± 3 kJ/mol


Reactant: N#CC(O)CCl
Product: O=CCCl.[C-]#[NH+]
Reaction energy: 140 ± 2 kJ/mol

Reactant: N#CC(O)CCl
Product: CC(=O)C#N.Cl
Reaction energy: 23 ± 2 kJ/mol

Reactant: N#CC(O)CCl
Product: C=C(O)C#N.Cl
Reaction energy: 57 ± 2 kJ/mol

Reactant: N#CC(O)CCl
Product: N#CC(Cl)CO
Reaction energy: 7 ± 2 kJ/mol

Reactant: N#CC(O)CCl
Product: N#CCC(O)Cl
Reaction energy: -24 ± 2 kJ/mol

Reactant: N#CC(O)CCl
Product: Cl.N#CC1CO1
Reaction energy: 130 ± 2 kJ/mol

Reactant: N#CC(O)CCl
Product: N#C/C=C/Cl.O
Reaction energy: 45 ± 2 kJ/mol

Reactant: N#CC(O)CCl
Product: N#C/C=C\Cl.O
Reaction energy: 45 ± 2 kJ/mol

Reactant: N#CC(O)CCl
Product: CCl.N#CC=O
Reaction energy: 88 ± 2 kJ/mol


Reactant: N#CCC(O)(C#N)CO
Product: C=C=N.N#CC(=O)CO
Reaction energy: 177 ± 3 kJ/mol

Reactant: N#CCC(O)(C#N)CO
Product: C=O.N#CCC(O)=C=N
Reaction energy: 214 ± 3 kJ/mol

Reactant: N#CCC(O)(C#N)CO
Product: N#CC1(O)COC(=N)C1
Reaction energy: -10 ± 3 kJ/mol

Reactant: N#CCC(O)(C#N)CO
Product: N#C/C=C(/C#N)CO.O
Reaction energy: 61 ± 3 kJ/mol

Reactant: N#CCC(O)(C#N)CO
Product: N#CCC(=O)CO.[C-]#[NH+]
Reaction energy: 124 ± 3 kJ/mol

Reactant: N#CCC(O)(C#N)CO
Product: C=O.N#CC[C-]([OH2+])C#N
Reaction energy: 384 ± 3 kJ/mol


Reactant: CN(C)C(O)(C#N)CCC#N
Product: CNC.N#CCCC(=O)C#N
Reaction energy: 71 ± 3 kJ/mol

Reactant: CN(C)C(O)(C#N)CCC#N
Product: C=CC#N.C[NH+](C)[C-](O)C#N
Reaction energy: 291 ± 3 kJ/mol

Reactant: CN(C)C(O)(C#N)CCC#N
Product: C=NC.N#CCCC(O)=C=N
Reaction energy: 196 ± 3 kJ/mol

Reactant: CN(C)C(O)(C#N)CCC#N
Product: CN1CC(=N)C1(O)CCC#N
Reaction energy: 60 ± 3 kJ/mol